Calculated relative energies of isomers, kJ/mol (gas phase, no zero-point energy; best shapes found; machine-learned potential)

| isomer | energy |
|---|---|
| C=C1C(=S)SCC1F | 0 |
| FC(=S)C1=CCSC1 | 2 ± 2 |
| FC1CSCC1=C=S | 59 ± 2 |
| C=C(C=S)C(F)C=S | 119 ± 2 |

| isomer | energy |
|---|---|
| C=C=C=NC(C)=O | 0 |
| C=C1[C]N=C(C)O1 | 89 ± 9 |
| C/C(O)=N/C1=C=C1 | 114 ± 2 |